Computed reactions and their energies (gas phase, no zero-point energy; reactants and products apart; ±3 kJ/mol)

{"reactant": "CCC(Br)OBr.O=C1CN1[SiH3]", "reactions_kj_mol": [{"product": "Br.CCC(Br)O[SiH2]N1CC1=O", "reaction_energy": -303}]}
{"reactant": "N#Cc1ccc(NC(N)=S)cc1", "reactions_kj_mol": [{"product": "N#Cc1ccc(NC(=N)S)cc1", "reaction_energy": 51, "type": "[1,3] hydrogen shift"}, {"product": "N#Cc1ccc(/N=C(/[NH3+])[S-])cc1", "reaction_energy": 106, "type": "[1,3] hydrogen shift"}, {"product": "N#Cc1ccc([NH2+]C(=N)[S-])cc1", "reaction_energy": 133, "type": "[1,3] hydrogen shift"}, {"product": "N#CC1=CC/C(=[NH+]\\C(=N)[S-])C=C1", "reaction_energy": 208, "type": "[1,5] hydrogen shift"}, {"product": "N#CC1=CC/C(=N/C(N)=S)C=C1", "reaction_energy": 123, "type": "[1,3] hydrogen shift"}, {"product": "N#CC1=C[C@@H]2SC(N)=N[C@@H]2C=C1", "reaction_energy": 106}]}
{"reactant": "CC(N)(F)OCl.NC=C=CP", "reactions_kj_mol": [{"product": "C[C@@](N)(F)O[C@H](N)/C(Cl)=C\\P", "reaction_energy": -300}]}
{"reactant": "C#CC=C=NC.N=C(O)S", "reactions_kj_mol": [{"product": "C=C(C=C=NC)NC(O)=S", "reaction_energy": -197, "type": "addition"}, {"product": "CN=C=C/C=C/NC(O)=S", "reaction_energy": -204, "type": "addition"}]}
{"reactant": "S=C(NCCl)NC1CC1", "reactions_kj_mol": [{"product": "C1N=C(NC2CC2)S1.Cl", "reaction_energy": 125, "type": "loss of hydrogen chloride"}, {"product": "S/C(=N/CCl)NC1CC1", "reaction_energy": 59, "type": "[1,3] hydrogen shift"}, {"product": "S/C(=N/C1CC1)NCCl", "reaction_energy": 71, "type": "[1,3] hydrogen shift"}, {"product": "[S-]/C(=N\\CCl)[NH2+]C1CC1", "reaction_energy": 118, "type": "[1,3] hydrogen shift"}, {"product": "C=N.Cl.S=C=NC1CC1", "reaction_energy": 171}, {"product": "[S-]/C(=N\\C1CC1)[NH2+]CCl", "reaction_energy": 125, "type": "[1,3] hydrogen shift"}, {"product": "CC/C=N/C(=S)NCCl", "reaction_energy": -29}]}
{"reactant": "CP1CCC1=O.NC(=S)C12CC1=N2", "reactions_kj_mol": [{"product": "CP1CC[C@@]1(O)SC(=N)[C@]12CC1=N2", "reaction_energy": 31, "type": "addition"}]}